Reactions found by calculation (gas phase, no zero-point energy; relative to the pair in contact; products in contact; from a machine-learned potential, ±0.03 eV)

C[C:5]#[O+].O[CH2:4][CH2:1][N:2]=C=[O:3]>>C[C:5](=O)[O:3]C#[N:2].[OH+]=[CH:4][CH3:1]
broken C1–N2, C4–H6; formed C1–H6, O3–C5
ΔE -0.17 eV, Ea = 1.90 eV

C[C:5]#[O+].O[CH2:4][CH2:1][N:2]=C=[O:3]>>C[C:5](=O)[N:2]=C=[OH+:3].O[CH:4]=[CH2:1]
broken C1–N2, C4–H6; formed N2–C5, O3–H6
ΔE 0.99 eV, Ea = 2.91 eV

C[C:6]#[O+].N([CH2:1][CH2:4][OH:5])=[C:2]=[O:3]>>C[C:6](=O)/[O+:3]=[CH:2]/N=[CH2:1].[CH2:4]=[O:5]
broken C1–C4, O5–H7; formed C2–H7, O3–C6
ΔE 0.65 eV, Ea = 3.03 eV

C[C:3]#[O+].O[CH2:2]CN=C=[O:1]>>C[C:3](=O)[CH:2](O)CN=C=[OH+:1]
broken C2–H4; formed O1–H4, C2–C3
ΔE 0.50 eV, Ea = 3.73 eV

C=C(C)[CH2:1][N:2]=C=O.[Cl-:3]>>C=C(C)[CH2:1][Cl:3].[O-]C#[N:2]
broken C1–N2; formed C1–Cl3
ΔE 0.48 eV, Ea = 1.16 eV

C=[C:2](C)[CH2:1]N=C=O.[Cl-:3]>>C=[C:2](C)[Cl:3].O=[C-]N=[CH2:1]
broken C1–C2; formed C2–Cl3
ΔE 3.14 eV, Ea = 3.51 eV